Calculated reactions, lowest barriers found (electronic energies, gas phase; relative to the pair in contact; products in contact; from a machine-learned potential)

reaction, barrier, reaction energy (kJ/mol)
N#CCC=[N+]=[N-].[C-]#N>>C#N.N#C/C=C\N=[N-],60 ± 2,56 ± 2
N#CCC=[N+]=[N-].[C-]#N>>N#CC(=[N-])CC=[N+]=[N-],104 ± 2,97 ± 2
CC(=O)C=[N+]=[N-].[Br-]>>C/C([O-])=C\Br.N#N,136 ± 2,-34 ± 2
CC(=O)C=[N+]=[N-].[Br-]>>CC([O-])=C=[N+]=N.[Br-],166 ± 2,93 ± 2
C=[N+]=[N-].[N-]=[N+]=[N-]>>C#[N+][NH-].[N-]=[N+]=[N-],118 ± 2,78 ± 2
C=[N+]=[N-].[N-]=[N+]=[N-]>>[CH2-]n1nnnn1,128 ± 2,14 ± 2
C=[N+]=[N-].[N-]=[N+]=[N-]>>C=NN=[N-].N#N,129 ± 2,-10 ± 2
C=[N+]=[N-].O=P([O-])(O)O>>COP(=O)([O-])O.N#N,150 ± 2,-203 ± 2
C=[N+]=[N-].O=P([O-])(O)O>>N#N.[CH2-]OP(=O)(O)O,152 ± 2,59 ± 2
C=[N+]=[N-].O=P([O-])(O)O>>N=NCOP(=O)([O-])O,153 ± 2,-18 ± 2
C=[N+]=[N-].O=P([O-])(O)O>>[O-]P1(O)(O)CN=NO1,235 ± 2,195 ± 2
C[Si](C)(C)C=[N+]=[N-].[CH2-]C#N>>CC#N.C[Si-](C)(C)=C=[N+]=[N-],13 ± 3,-51 ± 3
C[Si](C)(C)C=[N+]=[N-].[CH2-]C#N>>C=[Si-](C)(C)C=[N+]=[N-].CC#N,90 ± 3,62 ± 3
C[Si](C)(C)C=[N+]=[N-].[CH2-]C#N>>C=C=N[Si-]1(C)(C)C=NNC1,250 ± 3,1 ± 3
C=[N+]=[N-].[BH4-]>>B.C=N[NH-],76 ± 1,68 ± 1
C=[N+]=[N-].[BH4-]>>N#N.[BH3-]C,118 ± 2,-281 ± 2
C=[N+]=[N-].[BH4-]>>[BH3-]C[NH+]=[N-],214 ± 1,-32 ± 1